Computed reactions and their energies (gas phase, no zero-point energy; products apart; closed-shell steps only; ±2 kJ/mol)

From CC(F)(C=S)CCl
- C=C(C=S)CCl.F: ΔE = 42 kJ/mol  (loss of hydrogen fluoride)
- C/C(C=S)=C\Cl.F: ΔE = 30 kJ/mol  (loss of hydrogen fluoride)
- CC(=C=S)CCl.F: ΔE = 56 kJ/mol  (loss of hydrogen fluoride)
- CCC(F)(Cl)C=S: ΔE = 4 kJ/mol